Loss of ethane, calculated barrier and reaction energy (electronic energies, gas phase; products apart; closed-shell steps only; ±0.6 kcal/mol)

(barrier, reaction energy; kcal/mol)
CBC/C(O)=C/CCC>>C=CC(=O)CBC.CC  66  +11
CCP(O)CS>>CC.O=PCS  70  +19
CC[C@@H]1C=C(C)[C@@H](C)O1>>CC.Cc1ccoc1C  75  +5
CCC(O)(S)C(C)(C)F>>CC.CC(C)(F)C(O)=S  77  +9
CCC/N=C(\C)C(C)C>>C=NC(=C)C(C)C.CC  81  +25
CCC(O)(S)C(C)(C)F>>CC.CC(C)(F)C(=O)S  85  +4
CC[C@@H](O)[C@@H](C)[C@@H](C)O>>CC.C[C@H](C=O)[C@@H](C)O  86  +12
CCC(=N)C(C)(C)P(C)C>>CC.CP(C)C(C)(C)C#N  100  +2
C=C(C)NC(CC)SC>>C=C(C)/N=C\SC.CC  107  +18
CC[C@@]1(N)CCC[C@@H](Cl)OC1>>CC.NC1=COC(Cl)CCC1  113  +22